Calculated relative energies of isomers, kcal/mol (electronic energies, gas phase; best shapes found; ±0.5 kcal/mol)

| isomer | energy |
|---|---|
| CC(N)([O-])CBr | 0 |
| CC(N)(O)[CH-]Br | 22 |
| [CH2-]C(N)(O)CBr | 33 |

| isomer | energy |
|---|---|
| O=P(O)(O)CCF | 0 |
| OP(O)(O)=CCF | 38 |
| OP1(O)(O)CC1F | 60 |